[2+1] cycloaddition: 4 computed examples (electronic energies, gas phase; relative to separate molecules; machine-learned potential, ±0.7 kcal/mol)

(barrier, reaction energy; kcal/mol)
- C/N=N\C=O.C=C=CC(C)F → C=C1C(C(C)F)[N+]1(C)/N=C\[O-]: 17.9, -10.6
- C=[N+]=[N-].CC(C)/C=C/C#N → C=NN1[C@H](C#N)[C@H]1C(C)C: 26.1, -2.5
- C=CC#N.C=[N+]=[N-] → C=NN1CC1C#N: 27.5, -1.2
- C=[N+]=[N-].N#C/C=C\O → C=NN1N=C1/C=C\O: 36.2, 31.1